Isomers, calculated energies in kcal/mol (gas phase, electronic energies; best shapes found; from a machine-learned potential, ±0.6 kcal/mol)

isomer,energy
COC(Cl)(C#N)C1=CC1,0.0
CO/N=C/C(Cl)=C1C=C1,37.0
CON=C=C(Cl)C1=CC1,52.1
CON[C]C(Cl)=C1C=C1,72.8

---

isomer,energy
CP1CC1C(=O)O,0.0
CP(O)CC=C=O,9.1
C=PCC=C(O)O,32.7
CPCC1OC1=O,34.4

---

isomer,energy
Nc1ccon1,0.0
NC1=NC1C=O,11.1
N=c1cco[nH]1,20.0
NC1=C=CON1,55.7

---

isomer,energy
C=C(C)C1(NCC)CB(C)S1,0.0
C=C(C)/C(CB(C)[S-])=[NH+]/CC,5.1
C=BSC(C)(NCC)C(=C)C,31.8

---

isomer,energy
CC1=CN(N)C[C@H](C)[C@H]1S,0.0
CCCN(N)/C=C(/C)C=S,17.8
C[C@H]1C[N+](N)=C[C@@H](C)[C@@H]1[S-],30.6
CC1=CN(N)CC(C)[CH-][SH+]1,68.1

---

isomer,energy
CC[C@]1(C)NC[C@H](C)C[C@@H]1C,0.0
CC[C@@H](C)[C@@H](C)C[C@@H](C)C=N,13.4
C=C(CC)[C@@H](C)C[C@@H](C)CN,18.6